Isomers by computed energy, eV (gas phase, electronic energies; best shapes found; machine-learned potential, ±0.02 eV)

CC(=O)/C(O)=C/N  0.00
CC(=O)C(=O)CN  0.27
CC(=O)C(O)C=N  0.42
C=C(O)C(=O)CN  0.57
C/C(O)=C(\[O-])C=[NH2+]  1.35

O=C(O)C1CC[SiH2]O1  0.00
O=C1CC[SiH2]OC1O  0.55
CCC(=O)C(=O)O[SiH3]  0.66
O=CC(=O)CC[SiH2]O  0.84
OC(O)=C1CC[SiH2]O1  1.07
O=C(O)C(=O)CC[SiH3]  1.51
O=C(O)/C(O)=C/C[SiH3]  1.55
O=C1OC1(O)CC[SiH3]  2.81